Calculated relative energies of isomers, kcal/mol (gas phase, electronic energies; best shapes found; from a machine-learned potential, ±0.6 kcal/mol)

COBO/C(C)=C/O < COBC(O)C(C)=O < C=C(O)C(O)BOC < COB[C@H]1O[C@]1(C)O ≈ COB[C@H]1O[C@@]1(C)O
0, 16, 28, 35, 35

---

CCC(C)(C)OC(=O)F ≈ CC1(C)CCC(O)(F)O1 < C[C@H]1C(C)(C)O[C@]1(O)F
0, 0, 16

---

CCC(C(N)=O)C(C)C < CCC(C(=N)O)C(C)C < CC/C(=C(/N)O)C(C)C
0, 11, 25

---

N#CCCCN < N=C[C@H]1C[C@@H]1N < N=C=CCCN < NC#CCCN < [NH-]C1=CCC[NH2+]1
0, 25, 28, 38, 42